Calculated reactions and barriers (gas phase, electronic energies; products apart; closed-shell steps only; machine-learned potential, ±0.5 kcal/mol)

CO[C@@H:1]1C=C(C)[C@@H:2](C)[CH2:3][O:4]1>>CO/[CH:1]=C/C(C)=[CH:2]\C.[CH2:3]=[O:4]
broken C1–O4, C2–C3
barrier 56 kcal/mol   ΔE 34 kcal/mol